Loss of methanol, calculated reaction energy and barrier (gas phase, no zero-point energy; products apart; closed-shell steps only; ±0.6 kcal/mol)

reaction energy, barrier in kcal/mol
- COC(CS)/N=C\N → CO.N=C/N=C/CS: 22, 31
- CCNC(C=N)OC → CC/N=C\C=N.CO: 16, 57
- COC(C)(N)SC(F)F → C=C(N)SC(F)F.CO: 19, 63
- C/N=C1/CC(OC)CO1 → C/N=C1/C=CCO1.CO: 14, 65
- CC[C@H](CN)[C@H](OC)[C@H](C)Cl → CC/C(=C/C(C)Cl)CN.CO: 14, 70
- CO[C@H](C)[C@@](C)(CF)OC → CO.CO/C(C)=C(\C)CF: 15, 71
- C=C=C(C)C(C)OC → C#C/C(C)=C\C.CO: 16, 73
- COC(CO)CC=N → CO.N=CC/C=C\O: 11, 75
- COC1(C[SiH3])CC1(C)C → CC1(C)C=C1C[SiH3].CO: 39, 83
- CC(C)(C)C(CO)CO → CC(C)(C)CC=O.CO: 13, 99